Calculated reaction energies (gas phase, no zero-point energy; products apart; ±0.7 kcal/mol)

reaction, reaction energy (kcal/mol)
C=NC(C(=C)CN)N(C)C>>C=C(/C=N/C)CN.C=NC  +10
C=NC(C(=C)CN)N(C)C>>C=C1CNCNC1N(C)C  -7